Calculated reactions (gas phase, electronic energies; relative to separate molecules; ±0.5 kcal/mol)

From COO.O=COO

| product | barrier (kcal/mol) |
|---|---|
| COOC(O)OO | 37 |
| COOC=O.OO | 43 |